Computed reactions and their energies (gas phase, electronic energies; reactants and products apart; closed-shell steps only; ±3 kJ/mol)

{"reactant": "B1N=C=CNO1.N/C=C(/P)CO", "reactions_kj_mol": [{"product": "N[C@@H](C1=NBON=C1)[C@H](P)CO", "reaction_energy": -289, "type": "addition"}, {"product": "N=C[C@@](P)(CO)[C@@H]1C=NBON1", "reaction_energy": -207, "type": "addition"}]}

* * *

{"reactant": "B[C@@H](F)OC(=O)[C@@H](N)C(=O)Cl", "reactions_kj_mol": [{"product": "BC(F)OC(=O)C(N)=C=O.Cl", "reaction_energy": 91, "type": "loss of hydrogen chloride"}, {"product": "BC=O.NC(C(=O)F)C(=O)Cl", "reaction_energy": 78}, {"product": "BC(F)O/C(O)=C(\\N)C(=O)Cl", "reaction_energy": 42, "type": "[1,3] hydrogen shift"}]}

* * *

{"reactant": "C/C(=C(\\F)NN)C(C)Cl", "reactions_kj_mol": [{"product": "CC(=C=NN)C(C)Cl.F", "reaction_energy": 72, "type": "loss of hydrogen fluoride"}, {"product": "C[C@@H](Cl)[C@@H](C)/C(F)=N/N", "reaction_energy": -60, "type": "[1,3] hydrogen shift"}, {"product": "C[C@H](/C(F)=[NH+]/[NH-])[C@@H](C)Cl", "reaction_energy": 74, "type": "[1,4] hydrogen shift"}]}